Computed reactions, easiest found (electronic energies, gas phase; reactants and products apart; machine-learned potential)

Reactant: C=COC.O=C(O)CCCl
Product: COC(C)OC(=O)CCCl
Barrier: 106 ± 3 kJ/mol
Reaction energy: -82 ± 3 kJ/mol

Reactant: C=COC.O=C(O)CCCl
Product: COC(C)O/C(O)=C\CCl
Barrier: 165 ± 3 kJ/mol
Reaction energy: 15 ± 3 kJ/mol

Reactant: C=COC.O=C(O)CCCl
Product: COCCOC(=O)CCCl
Barrier: 195 ± 3 kJ/mol
Reaction energy: -40 ± 3 kJ/mol

Reactant: C=COC.O=C(O)CCCl
Product: CO[C@H](C)[C@H](Cl)CC(=O)O
Barrier: 345 ± 3 kJ/mol
Reaction energy: -99 ± 3 kJ/mol

Reactant: C=COC.O=C(O)C[SiH3]
Product: COC(C)OC(=O)C[SiH3]
Barrier: 102 ± 3 kJ/mol
Reaction energy: -82 ± 3 kJ/mol

Reactant: C=COC.O=C(O)C[SiH3]
Product: COC(C)O/C(O)=C\[SiH3]
Barrier: 164 ± 3 kJ/mol
Reaction energy: 19 ± 3 kJ/mol

Reactant: C=COC.O=C(O)C[SiH3]
Product: COCCOC(=O)C[SiH3]
Barrier: 192 ± 3 kJ/mol
Reaction energy: -44 ± 3 kJ/mol

Reactant: C=COC.O=C(O)C[SiH3]
Product: COC(O)(C[SiH3])CC=O
Barrier: 333 ± 3 kJ/mol
Reaction energy: -8 ± 3 kJ/mol

Reactant: C=COC.CCCC(=O)O
Product: CCCC(=O)OC(C)OC
Barrier: 110 ± 2 kJ/mol
Reaction energy: -81 ± 2 kJ/mol

Reactant: C=COC.CCCC(=O)O
Product: CC/C=C(\O)OC(C)OC
Barrier: 185 ± 2 kJ/mol
Reaction energy: 31 ± 2 kJ/mol

Reactant: C=COC.CCCC(=O)O
Product: CCCC(=O)OCCOC
Barrier: 260 ± 2 kJ/mol
Reaction energy: -41 ± 2 kJ/mol

Reactant: C=COC.CCCC(=O)O
Product: CCCC(O)(O)/C=C\OC
Barrier: 328 ± 2 kJ/mol
Reaction energy: 23 ± 2 kJ/mol

Reactant: C=COC.CCCC(=O)O
Product: CO[C@H](C)[C@@H](C)CC(=O)O
Barrier: 373 ± 2 kJ/mol
Reaction energy: -93 ± 2 kJ/mol

Reactant: C=COC.CCCC(=O)O
Product: COCCC(C)CC(=O)O
Barrier: 412 ± 2 kJ/mol
Reaction energy: -81 ± 2 kJ/mol

Reactant: C=COC.O=C(O)CO
Product: COC(C)OC(=O)CO
Barrier: 118 ± 2 kJ/mol
Reaction energy: -83 ± 2 kJ/mol

Reactant: C=COC.O=C(O)CO
Product: COC(C)O/C(O)=C/O
Barrier: 170 ± 2 kJ/mol
Reaction energy: 32 ± 2 kJ/mol

Reactant: C=COC.O=C(O)CO
Product: COC(C)OCC(=O)O
Barrier: 182 ± 2 kJ/mol
Reaction energy: -78 ± 2 kJ/mol

Reactant: C=COC.O=C(O)CO
Product: COCCOC(=O)CO
Barrier: 191 ± 2 kJ/mol
Reaction energy: -44 ± 2 kJ/mol

Reactant: C=COC.O=C(O)CO
Product: COCCO/C(O)=C/O
Barrier: 226 ± 2 kJ/mol
Reaction energy: 74 ± 2 kJ/mol

Reactant: C=COC.O=C(O)CO
Product: COCCOCC(=O)O
Barrier: 278 ± 2 kJ/mol
Reaction energy: -33 ± 2 kJ/mol

Reactant: C=COC.O=C(O)CO
Product: CO[C@H]1CO[C@@]1(O)CO
Barrier: 303 ± 2 kJ/mol
Reaction energy: 45 ± 2 kJ/mol

Reactant: C=COC.O=C(O)Cc1cccs1
Product: COC(C)OC(=O)Cc1cccs1
Barrier: 97 ± 4 kJ/mol
Reaction energy: -82 ± 4 kJ/mol

Reactant: C=COC.O=C(O)CCF
Product: COC(C)OC(=O)CCF
Barrier: 96 ± 3 kJ/mol
Reaction energy: -81 ± 3 kJ/mol

Reactant: C=COC.O=C(O)CCF
Product: COC(C)O/C(O)=C\CF
Barrier: 169 ± 3 kJ/mol
Reaction energy: 20 ± 3 kJ/mol

Reactant: C=COC.O=C(O)CCF
Product: COCCO/C(O)=C\CF
Barrier: 233 ± 3 kJ/mol
Reaction energy: 54 ± 3 kJ/mol

Reactant: C=COC.O=C(O)CCF
Product: COCCOC(=O)CCF
Barrier: 254 ± 3 kJ/mol
Reaction energy: -43 ± 3 kJ/mol

Reactant: CC(=O)CCC(=O)O.CN
Product: CNC(C)(O)CCC(=O)O
Barrier: 130 ± 3 kJ/mol
Reaction energy: -34 ± 3 kJ/mol

Reactant: CC(=O)CCC(=O)O.CN
Product: CNC(O)(O)CCC(C)=O
Barrier: 135 ± 3 kJ/mol
Reaction energy: 5 ± 3 kJ/mol

Reactant: CC(=O)CCC(=O)O.CN
Product: CCC(=O)O.CNC(C)=O
Barrier: 274 ± 3 kJ/mol
Reaction energy: -56 ± 3 kJ/mol

Reactant: CN.NCCC(=O)O
Product: CNC(O)(O)CCN
Barrier: 147 ± 2 kJ/mol
Reaction energy: 10 ± 2 kJ/mol

Reactant: CN.NCCC(=O)O
Product: NCCC(O)(O)CN
Barrier: 352 ± 2 kJ/mol
Reaction energy: -10 ± 2 kJ/mol